Easiest reactions found, calculated (electronic energies, gas phase; products apart; ±0.8 kcal/mol)

N/N=C1/N[C@@]2(S)[C@H](N)[C@H]2CO1
* NNC1=N[C@@]2(S)[C@H](N)[C@H]2CO1, ΔE = -2.6 kcal/mol; activation energy 45.9 kcal/mol  ([1,3] hydrogen shift)
* N/N=C1/NC(=S)C(N)CCO1, ΔE = -23.9 kcal/mol; activation energy 59.3 kcal/mol
* N/N=C1/N=C2[C@H](N)[C@H]2CO1.S, ΔE = 42.1 kcal/mol; activation energy 62.5 kcal/mol  (loss of hydrogen sulfide)